Addition, calculated (gas phase, electronic energies; relative to separate molecules; closed-shell steps only; from a machine-learned potential, ±0.8 kcal/mol)

(reaction energy, barrier; kcal/mol)
B.NCOc1ccccc1 | BC1(OCN)C=CC=CC1 | 5.9 | 20.9
CS/C=C\C=O.c1cc[nH]c1 | CS/C=C\[C@H](O)[C@H]1C=CN=C1 | 7.1 | 36.1
CN.O=C/C=C\CF | CNC(O)/C=C\CF | -10.7 | 26.2
C=CC(=C)OC.O=C/C=C/CF | C=C=C(CC(C=O)CCF)OC | -6.4 | 47.9
O=C/C=C/CO.c1cc[nH]c1 | O=CC[C@H](CO)[C@@H]1C=CN=C1 | -3.6 | 48.8
F.Nc1ccc(/C=C/C=O)cc1 | Nc1ccc(CC(F)C=O)cc1 | -3.6 | 57.9